Computed reactant, transition state and product (electronic energies, gas phase; ±0.5 kcal/mol)

N#CC([SiH3])CCCl → [SiH3]N=C=CCCCl ([1,3] shift of a group)

Start (Å)
C 0.18 -0.82 -0.68
C 0.47 0.64 -0.26
C 0.59 1.48 -1.44
N 0.64 2.15 -2.38
C 0.17 -1.75 0.52
Cl -0.07 -3.43 -0.02
Si -0.86 1.41 0.87
H -0.77 -0.87 -1.20
H 0.95 -1.15 -1.38
H 1.42 0.69 0.28
H 1.11 -1.72 1.06
H -0.65 -1.53 1.20
H -0.56 2.84 1.05
H -2.17 1.23 0.22
H -0.84 0.72 2.17

Saddle point (Å), 52 kcal/mol above the start
C 0.44 -1.04 -0.52
C 0.72 0.44 -0.40
C 0.23 1.33 -1.34
N -0.41 2.20 -1.84
C 0.54 -1.68 0.85
Cl 0.22 -3.43 0.76
Si -1.16 1.65 0.15
H -0.56 -1.21 -0.92
H 1.14 -1.53 -1.19
H 1.61 0.76 0.12
H 1.53 -1.56 1.27
H -0.19 -1.26 1.54
H -0.43 2.51 1.09
H -2.39 2.34 -0.29
H -1.68 0.38 0.72

Product (Å), +9 kcal/mol from the start
C 0.83 -1.23 -0.84
C 1.09 0.17 -0.34
C 0.17 1.11 -0.41
N -0.66 1.99 -0.54
C 0.85 -2.22 0.32
Cl 0.62 -3.89 -0.28
Si -1.91 2.52 0.55
H -0.13 -1.28 -1.34
H 1.59 -1.52 -1.56
H 2.05 0.43 0.08
H 1.80 -2.20 0.84
H 0.05 -2.02 1.02
H -1.60 3.91 0.92
H -3.18 2.46 -0.18
H -1.97 1.67 1.76

Changing bonds at start, saddle and product (Å; atoms numbered as listed): C2-Si7 1.90, 2.30, 3.91; N4-Si7 3.66, 2.20, 1.74